Calculated reaction energies (electronic energies, gas phase; relative to separate molecules)

From C=CCO.C=P
→ CPC/C=C\O: reaction energy -34.9 ± 0.4 kcal/mol  (addition)
→ CPC/C=C/O: reaction energy -33.1 ± 0.4 kcal/mol  (addition)
→ C=CCOPC: reaction energy -35.5 ± 0.4 kcal/mol  (addition)
→ C=PCCCO: reaction energy -28.2 ± 0.4 kcal/mol  (addition)
→ C=PC(C)CO: reaction energy -28.2 ± 0.4 kcal/mol  (addition)
→ C=CCOCP: reaction energy -13.9 ± 0.4 kcal/mol  (addition)
From C=Cc1ccc(Cl)cc1.C=P
→ ClC1=CC2PCCC=C2C=C1: reaction energy -18.7 ± 0.8 kcal/mol  ([4+2] cycloaddition)
→ ClC1=CC2CPCC=C2C=C1: reaction energy -19.5 ± 0.8 kcal/mol  ([4+2] cycloaddition)
→ C=CC1=C[C@@H]2CP[C@H]1C=C2Cl: reaction energy -10.2 ± 0.8 kcal/mol  ([4+2] cycloaddition)
→ C=CC1=C[C@@H]2PC[C@H]1C=C2Cl: reaction energy -10.4 ± 0.8 kcal/mol  ([4+2] cycloaddition)
→ C=C[C@]12C=C[C@](Cl)(C=C1)PC2: reaction energy -2.2 ± 0.8 kcal/mol  ([4+2] cycloaddition)
→ C=PCCc1ccc(Cl)cc1: reaction energy -25.5 ± 0.8 kcal/mol  (addition)
→ C=PC/C=C1/C=CC(Cl)=CC1: reaction energy 2.4 ± 0.8 kcal/mol  (addition)
From C=C.P
→ CCP: reaction energy -27.3 ± 0.2 kcal/mol  (addition)
From C=CC1CO1.P
→ C[C@@H](P)[C@@H]1CO1: reaction energy -25.2 ± 0.4 kcal/mol  (addition)
→ PCCC1CO1: reaction energy -24.5 ± 0.4 kcal/mol  (addition)